Computed reactant, transition state and product (electronic energies, gas phase; machine-learned potential, ±0.03 eV)

CC1=C(Cl)P1C → CC#CP(C)Cl

Reactant (Å):
C 1.004 1.648 -0.575
C 0.758 0.244 -0.186
C 0.994 -0.712 0.666
Cl 1.841 -1.048 2.101
P -0.065 -1.342 -0.648
C -1.775 -1.182 0.036
H 1.409 1.691 -1.586
H 0.070 2.208 -0.573
H 1.703 2.125 0.109
H -2.457 -0.902 -0.769
H -2.100 -2.150 0.422
H -1.829 -0.442 0.832

Transition state (Å), 2.10 eV above it:
C 1.253 2.074 -0.803
C 0.829 0.727 -0.478
C 0.515 -0.402 -0.062
Cl 1.213 -0.925 2.056
P -0.206 -1.911 -0.442
C -1.806 -1.707 0.420
H 1.739 2.110 -1.777
H 0.408 2.759 -0.794
H 1.970 2.401 -0.048
H -2.421 -0.988 -0.122
H -2.323 -2.663 0.452
H -1.619 -1.339 1.429

Product (Å), at -1.03 eV:
C 1.228 2.256 -0.881
C 0.799 0.899 -0.569
C 0.441 -0.225 -0.290
Cl 0.962 -2.348 1.680
P -0.042 -1.901 -0.076
C -1.712 -1.629 0.621
H 1.693 2.299 -1.864
H 0.378 2.936 -0.871
H 1.949 2.602 -0.143
H -2.341 -1.231 -0.176
H -2.114 -2.586 0.945
H -1.690 -0.932 1.454

Bond lengths, start to saddle to product (Å; atoms in order): C2–P5 1.85, 2.83, 2.97; C3–Cl4 1.70, 2.29, 2.94; Cl4–P5 3.36, 3.04, 2.07


C=C=C(Cl)C(C)C=N → C#N.C=C/C(Cl)=C\C (loss of hydrogen cyanide)

Reactant (Å):
C 1.506 -2.063 -1.004
C 0.418 -1.397 -0.725
C -0.654 -0.702 -0.453
Cl -2.218 -1.471 -0.568
C -0.684 0.734 -0.016
C 0.635 1.454 -0.297
C -1.023 0.882 1.455
N -1.049 -0.014 2.352
H 2.035 -2.613 -0.238
H 1.902 -2.086 -2.011
H -1.479 1.229 -0.580
H 0.854 1.456 -1.362
H 0.576 2.485 0.049
H 1.456 0.966 0.226
H -1.234 1.906 1.762
H -0.838 -0.931 1.950

Transition state (Å), 1.58 eV above it:
C 1.167 -2.311 -0.303
C 0.280 -1.373 0.018
C -0.653 -0.566 -0.645
Cl -2.101 -1.298 -1.242
C -0.723 0.810 -0.233
C 0.535 1.640 -0.485
C -0.831 0.799 1.429
N -0.281 0.005 2.185
H 1.705 -2.846 0.466
H 1.391 -2.546 -1.335
H -1.616 1.309 -0.601
H 0.651 1.831 -1.550
H 0.470 2.596 0.034
H 1.416 1.112 -0.123
H -1.394 1.674 1.747
H 0.188 -0.999 1.177

Product (Å), at -0.49 eV:
C 0.178 -2.556 -0.141
C 0.415 -1.241 -0.190
C -0.426 -0.249 -0.846
Cl -1.913 -0.848 -1.540
C -0.180 1.065 -0.942
C 1.015 1.783 -0.409
C -1.154 0.420 2.267
N -0.388 1.084 2.817
H 0.862 -3.214 0.374
H -0.688 -2.994 -0.616
H -0.918 1.668 -1.458
H 1.542 2.279 -1.225
H 0.706 2.554 0.296
H 1.714 1.130 0.103
H -1.855 -0.195 1.749
H 1.296 -0.847 0.297

Changing bonds at start, saddle and product (Å; atoms numbered as listed): C5–C7 1.52, 1.67, 3.42; N8–H16 1.02, 1.50, 3.59; C2–H16 2.99, 1.22, 1.08


C/C=C(/OC)C(=O)CS → C/C=C(/OC)C1(O)CS1

Reactant (Å):
C -2.058 1.328 0.577
C -0.621 1.326 0.156
C 0.126 0.251 -0.148
O 1.447 0.280 -0.494
C 2.068 1.549 -0.535
C -0.374 -1.155 -0.110
O -1.558 -1.408 -0.147
C 0.696 -2.228 -0.036
S 0.036 -3.889 0.208
H -2.355 0.393 1.037
H -2.712 1.487 -0.281
H -2.229 2.145 1.276
H -0.143 2.295 0.103
H 3.096 1.370 -0.830
H 1.584 2.199 -1.266
H 2.043 2.027 0.447
H 1.378 -1.977 0.776
H 1.277 -2.177 -0.956
H -1.238 -3.518 0.028

Transition state (Å), 1.54 eV above it:
C -2.050 0.940 0.783
C -0.628 1.152 0.368
C 0.204 0.245 -0.184
O 1.513 0.453 -0.492
C 2.054 1.717 -0.158
C -0.180 -1.126 -0.484
O -1.426 -1.372 -0.672
C 0.770 -2.243 -0.592
S -0.053 -3.397 0.577
H -2.226 -0.072 1.137
H -2.730 1.114 -0.052
H -2.304 1.643 1.572
H -0.218 2.133 0.567
H 3.098 1.679 -0.452
H 1.549 2.516 -0.701
H 1.978 1.898 0.916
H 1.765 -1.945 -0.287
H 0.785 -2.642 -1.607
H -1.438 -2.397 -0.434

Product (Å), at 0.48 eV:
C -2.024 0.732 0.925
C -0.626 1.062 0.498
C 0.211 0.200 -0.089
O 1.510 0.451 -0.417
C 2.023 1.708 -0.023
C -0.168 -1.190 -0.479
O -1.331 -1.205 -1.235
C 0.883 -2.183 -0.766
S 0.001 -2.505 0.800
H -2.184 -0.339 0.995
H -2.758 1.133 0.227
H -2.224 1.173 1.901
H -0.279 2.064 0.705
H 3.071 1.706 -0.303
H 1.507 2.519 -0.538
H 1.927 1.845 1.056
H 1.913 -1.882 -0.657
H 0.672 -2.882 -1.564
H -1.665 -2.108 -1.228

Bond lengths, start to saddle to product (Å; atoms in order): S9–H19 1.34, 1.99, 2.65; C6–S9 2.78, 2.51, 1.84; O7–H19 2.14, 1.05, 0.96